Loss of ammonia, calculated barrier and reaction energy (gas phase, electronic energies; products apart; closed-shell steps only; from a machine-learned potential, ±3 kJ/mol)

barrier, reaction energy in kJ/mol
C=C(OCCO)C(N)O | C=C(C=O)OCCO.N | 183 | +39
CC(C)=C(Br)C(C)N | C=C(C)/C(Br)=C/C.N | 223 | +63
CC#C[C@@H](SN)[C@@H](C)O | CC#CC(=S)C(C)O.N | 223 | +19
C=N[C@@H](ON)C1=C[C@@H](C)O1 | C=NC(=O)C1=CC(C)O1.N | 246 | -164
COP1CC1N | COP1=CC=1.N | 262 | +95
C=C1SC(=O)SCC1N | C=C1C=CSC(=O)S1.N | 270 | +51
CO/C(SCCN)=C(\C)Cl | C=CS/C(OC)=C(/C)Cl.N | 271 | +63
NCC(N)(S)CP | N.NC/C(S)=C\P | 276 | +66
CC(C)=C1[C@@H](C)[C@H]1CN | C=C1C(=C(C)C)C1C.N | 290 | +87
CCOC(=O)C(C)N | C=CC(=O)OCC.N | 294 | +69